Calculated reactions (electronic energies, gas phase; relative to separate molecules; closed-shell steps only; from a machine-learned potential)

product, barrier (kJ/mol)

# C/C(CN)=N/O.OC1=CN=CC1
C/C(CN)=[NH+]/[O-].OC1=CN=CC1	50 ± 4
NC/C(CC1(O)C=NCC1)=N\O	196 ± 9  (addition)
# CCC1SC(CN)=C1CF
CC/C=C(\CF)C(=S)CN	109 ± 3  (ring opening)
C=C1/C(=C\N)SC1CC.F	227 ± 3  (loss of hydrogen fluoride)
C=C.NCC1SC=C1CF	271 ± 3  (loss of ethylene)
C/C=C/C(CF)C(=S)CN	321 ± 3
# CC1(N)NC=C1CC=O
C/C(N)=C(\C=N)CC=O	60 ± 3  (ring opening)
CC1([NH3+])[N-]C=C1CC=O	202 ± 3  ([1,3] hydrogen shift)
# CCC(CS)(ON)C(C)(C)C
C=S.CCC(ON)C(C)(C)C	312 ± 3
# CCOC=S.SC12CN1CN2
CCO[C@H](S)S[C@]12CN1CN2	147 ± 3  (addition)
# CCC1(C(=S)OC)CCC1
CCC1(C(=O)SC)CCC1	211 ± 3  ([1,3] shift of a group)
C=CC(C)(CC)C(=S)OC	343 ± 9
CCCC1(C(O)=S)CCC1	386 ± 9